Loss of methanol: 12 computed examples (gas phase, no zero-point energy; products apart; closed-shell steps only)

reaction energy in kJ/mol
COCNC(C)OC → C=NC(C)OC.CO: 71 ± 2
CCOCC(NC)OC → CCOC/C=N\C.CO: 75 ± 3
COC(C)(CCF)OC#N → C=C(CCF)OC#N.CO: 107 ± 3
CCC(OC)OCCO → C/C=C\OCCO.CO: 89 ± 2
C=C(C)/C(S)=C(/NO)OC → C=C(C)C(S)=C=NO.CO: 90 ± 3
CON(CCl)C([SiH3])C=N → CO.N=C/C([SiH3])=N/CCl: -74 ± 3
C#CCC(=O)C(N)OC → C#CCC(=O)C=N.CO: 75 ± 3
CO[C@H](N)[C@@H]1NO1 → CO.N=CC1NO1: 75 ± 2
COC(S)C#N → CO.N#CC=S: 71 ± 2
C#CC(C)(O)/C(Cl)=C(/C)OC → C#CC(C)(O)C(Cl)=C=C.CO: 133 ± 3
CO[C@](C)(SCBr)[C@@H](C)N → C/C(N)=C(/C)SCBr.CO: 44 ± 3
COC(F)(S)C1(C)CC1 → CC1(C(F)=S)CC1.CO: 60 ± 3